Calculated reaction path (electronic energies, gas phase; machine-learned potential, ±0.03 eV)

O=C(CC(O)[SiH3])C[N+](=O)[O-] → C=[N+]([O-])OC(=O)CC(O)[SiH3] ([1,3] shift of a group)

Reactant (Å):
C -0.30 1.04 -1.08
O 0.89 1.24 -1.84
C -0.13 -0.06 -0.05
C 0.97 0.25 0.93
O 1.63 1.26 0.90
C 1.33 -0.78 2.00
Si -1.66 0.64 -2.34
N 0.24 -1.77 2.21
O 0.34 -2.85 1.64
O -0.70 -1.42 2.91
H -0.57 1.96 -0.56
H 1.54 1.60 -1.24
H -1.05 -0.23 0.51
H 0.12 -1.02 -0.53
H 2.21 -1.33 1.68
H 1.50 -0.27 2.94
H -1.27 -0.58 -3.08
H -2.92 0.38 -1.61
H -1.83 1.77 -3.26

Transition state (Å), 2.13 eV above it:
C -0.47 1.02 -0.84
O 0.87 1.08 -1.32
C -0.63 -0.03 0.26
C 0.35 0.26 1.37
O 0.65 1.32 1.81
C 1.83 -1.04 1.25
Si -1.57 0.67 -2.34
N 0.88 -1.79 1.91
O 0.66 -2.97 1.82
O 0.03 -0.97 2.50
H -0.76 1.99 -0.41
H 1.39 1.56 -0.67
H -1.63 0.02 0.69
H -0.48 -1.04 -0.13
H 2.35 -1.58 0.47
H 2.42 -0.42 1.91
H -1.10 -0.55 -3.00
H -2.96 0.48 -1.87
H -1.52 1.82 -3.26

Product (Å), at +0.48 eV:
C -0.67 1.32 -0.68
O 0.48 2.11 -0.98
C -0.30 0.08 0.12
C 0.35 0.48 1.42
O 0.40 1.59 1.85
C 1.91 -2.39 1.32
Si -1.47 0.89 -2.34
N 0.79 -1.86 1.70
O -0.35 -2.31 1.77
O 0.97 -0.49 2.18
H -1.38 1.91 -0.09
H 0.77 2.51 -0.15
H -1.18 -0.53 0.35
H 0.39 -0.55 -0.44
H 1.87 -3.43 1.03
H 2.79 -1.79 1.35
H -0.54 0.09 -3.14
H -2.69 0.10 -2.07
H -1.83 2.13 -3.05

Changing bonds at start, saddle and product (Å; atoms numbered as listed): C4-C6 1.53, 1.98, 3.27; C4-O10 3.07, 1.70, 1.38